Lowest calculated barriers found (gas phase, electronic energies; reactants and products apart; closed-shell steps only; machine-learned potential)

**C/C=C1\SCCC1CF**

| product | barrier (kcal/mol) | reaction energy (kcal/mol) | kind |
|---|---|---|---|
| C=C1CCS/C1=C\C.F | 63 ± 1 | 10 ± 1 | loss of hydrogen fluoride |
| C=CC(CF)C(=S)CC | 80 ± 1 | 20 ± 1 |  |
| CC1=CC(CF)CCS1 | 113 ± 1 | -2 ± 1 |  |

* * *

**N/[N+]([O-])=N/CN=O.N=C(Cl)C=O**

| product | barrier (kcal/mol) | reaction energy (kcal/mol) | kind |
|---|---|---|---|
| N=C(Cl)C(O)N/[N+]([O-])=N/CN=O | 44 ± 1 | -11 ± 1 | addition |

* * *

**BC(=C)C#CO.CCC1OCP1**

| product | barrier (kcal/mol) | reaction energy (kcal/mol) | kind |
|---|---|---|---|
| BC(=C=CO)CP1COC1CC | 31 ± 2 | -35 ± 1 | addition |

* * *

**N=CCOC(=O)ON**

| product | barrier (kcal/mol) | reaction energy (kcal/mol) | kind |
|---|---|---|---|
| NOC1(O)N=CCO1 | 57 ± 1 | 4 ± 1 |  |
| NO.O=C1N=CCO1 | 59 ± 1 | 8 ± 1 |  |
| N/C=C/OC(=O)ON | 66 ± 1 | 3 ± 1 | [1,3] hydrogen shift |
| C=C=N.NOC(=O)O | 67 ± 1 | 17 ± 1 |  |

* * *

**C#CCSC.NCC1CC1**

| product | barrier (kcal/mol) | reaction energy (kcal/mol) | kind |
|---|---|---|---|
| C[S+]1C[C-]1CC(N)C1CC1 | 64 ± 2 | 15 ± 1 |  |
| C=C(CSC)NCC1CC1 | 66 ± 1 | -41 ± 1 | addition |
| C=C(CSC)C1(CN)CC1 | 78 ± 1 | -39 ± 1 | addition |

* * *

**CN1C(=O)CO/C1=C1\CC=N1**

| product | barrier (kcal/mol) | reaction energy (kcal/mol) | kind |
|---|---|---|---|
| C[N+]1=C(C2=CC[N-]2)OCC1=O | 61 ± 1 | 47 ± 2 | [1,2] hydrogen shift |
| C#N.C=C=C1OCC(=O)N1C | 66 ± 2 | 16 ± 1 | retro-[2+2] cycloaddition |
| C[N+]1=CC/C1=C1/N=C([O-])CO1 | 87 ± 1 | 15 ± 1 | [1,4] shift of a group |
| CN1C([O-])=COC1C1=[N+]=CC1 | 92 ± 1 | 59 ± 2 | hydrogen shift |
| [CH2-][N+]1=C(C2=NCC2)OCC1=O | 95 ± 1 | 34 ± 2 | [1,6] hydrogen shift |